Addition, calculated (gas phase, no zero-point energy; relative to separate molecules; closed-shell steps only; machine-learned potential)

barrier in eV
BO.C#CC1=CC(=O)OC1=O>>C=C(BO)C1=CC(=O)OC1=O  0.71 ± 0.03
CS(=O)C1=CC(=O)OC1=O.N>>CS(=O)C1=CC(=O)OC1(N)O  1.59 ± 0.04
C=CC=C.CC(=O)NC1=CC(=O)OC1=O>>C=CCCOC(=C)NC1=CC(=O)OC1=O  2.58 ± 0.05
COC1=CC(=O)OC1=O.CS>>COC1(SC)CC(=O)OC1=O  1.88 ± 0.03
C=CC(F)SC.CS/C(N)=N/O>>CS/C(N)=N/OCCC(F)SC  2.32 ± 0.04
C=C(C=O)NP.OC1CC=N1>>C=C(NP)[C@H](O)N1C=C[C@@H]1O  1.88 ± 0.03
Br.CC1=CC(=O)OC1=O>>CC1=CC(O)(Br)OC1=O  0.87 ± 0.03
O=C1C=C(F)C(=O)O1.c1c[nH]cn1>>O=C1OC(O)=CC1(F)c1ncc[nH]1  3.63 ± 0.04
N#CC1=CC(=O)OC1=O.Nc1ccccc1>>N#CC1=C(O)OC(=O)C1c1ccc(N)cc1  3.02 ± 0.05
Br.O=C1C=C(c2ccc(F)cc2)C(=O)O1>>O=C1C=C(c2ccc(F)cc2)C(O)(Br)O1  1.01 ± 0.05
C=C/C=C/OC.O=C1C=C(O)C(=O)O1>>C=CCC(OC)OC1=CC(=O)OC1=O  1.35 ± 0.02
O=C1C=C(CCl)C(=O)O1.S>>O=C1OC(O)(S)C=C1CCl  1.63 ± 0.03
BC1=C(S)NC1.OC1=C(Cl)SC1>>B[C@]1([C@@]2(O)CS[C@@H]2Cl)CN=C1S  1.48 ± 0.04
F.O=C1C=C(C(F)F)C(=O)O1>>O=C1C=C(C(F)F)C(O)(F)O1  1.58 ± 0.03
O=C1C=C(CCl)C(=O)O1.S>>O=C1OC(=O)[C@H](CCl)[C@H]1S  2.23 ± 0.03